Partners for NCCC(=O)O: lowest computed barriers found (gas phase, electronic energies; relative to separate molecules; ±0.6 kcal/mol)

| partner | products | barrier (kcal/mol) | reaction energy (kcal/mol) |
|---|---|---|---|
| ethanol | CCOC(O)(O)CCN | 38.8 | -1.8 |
| furan | NCCC(=O)OC1CC=CO1 | 39.0 | 0.5 |
| N,N-dimethylvinylamine | CN(C)CCOC(=O)CCN | 46.7 | -7.3 |
| hydrogen fluoride | NCCC(O)(O)F | 32.8 | 3.1 |
| dimethylamine | CN(C)C(O)(O)CCN | 34.9 | -0.7 |
| formonitrile oxide | NCCC(=O)O/C=N\O | 11.3 | -22.4 |
| hydroxylamine | NCCC(O)(O)NO | 30.9 | -3.0 |
| acetic acid | CC(O)(O)OC(=O)CCN | 15.8 | 2.1 |
| methylamine | CNC(O)(O)CCN | 35.0 | 2.3 |
| water | NCCC(O)(O)O | 43.8 | 4.6 |